Calculated reactions (gas phase, no zero-point energy; products apart; closed-shell steps only)

C[C@@H]1[C@@H]2[C@H:2](N=[CH:1]1)[N:3]2[OH:4]>>C[C@@H]1[C@@H]([N:3]=[O:4])[CH:2]=N[CH2:1]1
broken C2-N3, O4-H5; formed C1-H5
Ea = 34 ± 1 kcal/mol, energy change -6 ± 1 kcal/mol

C[C@H:1]1C=N[C@H:2]2[C@@H:3]1[N:4]2O>>C/[CH:1]=C/N=[CH:2]\[CH:3]=[N:4]\O
broken C1-C3, C2-N4
Ea = 35 ± 1 kcal/mol, energy change -5 ± 1 kcal/mol

C[C@H]1C=N[C@@H:1]2N(O)[C@H:2]12>>CC1C=N[CH-:1][N+](O)=[CH:2]1
broken C1-C2
Ea = 46 ± 2 kcal/mol, energy change 8 ± 1 kcal/mol

C[C@H]1[CH:1]=N[C@H:2]2[C@@H:3]1[N:4]2[OH:5]>>C[C@H]1[C@H:1]([OH:5])N=[CH:2][N:4]=[CH:3]1
broken C2-C3, N4-O5; formed C1-O5
Ea = 49 ± 1 kcal/mol, energy change -51 ± 1 kcal/mol

C[C@H:1]1C=N[C@H:2]2[C@@H]1[N:3]2O>>C[C:1]1=CN=[CH:2]C1[NH:3]O
broken C1-H4, C2-N3; formed N3-H4
Ea = 54 ± 1 kcal/mol, energy change -9 ± 1 kcal/mol

C[C@H]1C=N[C@H]2[C@@H:1]1[N:2]2[OH:3]>>C[C@H]1C=N[C@H]([N:2]=[O:3])[CH2:1]1
broken C1-N2, O3-H4; formed C1-H4
Ea = 63 ± 1 kcal/mol, energy change -7 ± 1 kcal/mol

C=C1COC(C(C)=[O:1])=C1[OH:2]>>C=C1CO/C(=C(\C)[OH:1])C1=[O:2]
broken O2-H3; formed O1-H3
Ea = 7 ± 1 kcal/mol, energy change 1 ± 1 kcal/mol

CC(=O)C1=C(O)C(=[CH2:1])[CH2:2][O:3]1>>CC(=O)C(C(O)=C1[CH2:1][CH2:2]1)=[O:3]
broken C2-O3; formed C1-C2
Ea = 69 ± 1 kcal/mol, energy change 24 ± 1 kcal/mol

C=C1CO[C:1](C(C)=O)=C1[OH:2]>>C=C1CO[CH:1](C(C)=O)C1=[O:2]
broken O2-H3; formed C1-H3
Ea = 77 ± 1 kcal/mol, energy change 3 ± 1 kcal/mol

C=[C:1]1C(O)=C(C(C)=[O:3])O[CH2:2]1>>C=[C:1]=C(O)C1=C(C)[O:3][CH2:2]O1
broken C1-C2; formed C2-O3
Ea = 100 ± 2 kcal/mol, energy change 42 ± 1 kcal/mol

CC[C@@H:1]([Cl:2])[C@@H:3](C)/C=C\O>>CC/[CH:1]=[C:3](C)/C=C\O.[ClH:2]
broken C1-Cl2, C3-H4; formed Cl2-H4
Ea = 53 ± 1 kcal/mol, energy change 18 ± 1 kcal/mol

CC[C@@H](Cl)[C@@H](C)/[CH:1]=C\[OH:2]>>CC[C@@H](Cl)[C@@H](C)[CH2:1]C=[O:2]
broken O2-H3; formed C1-H3
Ea = 66 ± 1 kcal/mol, energy change -7 ± 1 kcal/mol

CC[C@@H](Cl)[C@@H:1](C)/C=C\[OH:2]>>CCC(Cl)/[C:1](C)=C\C=[O:2].[H:3][H:4]
broken C1-H3, O2-H4; formed H3-H4
Ea = 68 ± 1 kcal/mol, energy change 26 ± 1 kcal/mol

CC[C@@H](Cl)[C@H:1](/C=C\[OH:3])[CH3:2]>>CCC(Cl)/[CH:1]=C/C=[O:3].[CH4:2]
broken C1-C2, O3-H4; formed C2-H4
Ea = 68 ± 1 kcal/mol, energy change 12 ± 1 kcal/mol

C[CH2:1][C@@H:2](Cl)[C@@H:3](C)/C=[CH:4]\O>>C/[CH:1]=[CH:2]\Cl.C/[CH:3]=C\[CH2:4]O
broken C1-H5, C2-C3; formed C4-H5
Ea = 73 ± 1 kcal/mol, energy change 31 ± 1 kcal/mol

C[C@H]([C@H](Cl)C[CH3:1])/[CH:2]=[CH:3]\O>>C[C@@H]1[C@H](Cl)C[CH2:1][C@H:2]1[CH2:3]O
broken C1-H4; formed C1-C2, C3-H4
Ea = 104 ± 1 kcal/mol, energy change -12 ± 1 kcal/mol

CCOC(C#[C:3]C(=O)[C:2]#[CH:1])=[S:4]>>CCOC1=C=[C:3]2C(=O)[C:2]2=[CH:1][S:4]1
formed C1-S4, C2-C3
Ea = 44 ± 1 kcal/mol, energy change 34 ± 1 kcal/mol

C#CC(=O)[C:1]#C[C:2](=S)[O:3][CH2:4]C>>C#CC(=O)[CH:1]=C=[C:2]=S.C[CH:4]=[O:3]
broken C2-O3, C4-H5; formed C1-H5
Ea = 55 ± 1 kcal/mol, energy change 14 ± 1 kcal/mol

C=C1CC[CH2:1][C@@H:2]([O:3]C)[C@]1(Cl)Br>>C=C1CC[CH:1]=[CH:2]C1(Cl)Br.C[OH:3]
broken C1-H4, C2-O3; formed O3-H4
Ea = 74 ± 1 kcal/mol, energy change 17 ± 1 kcal/mol

CO[C@@H:3]1[CH2:2]CCC(=[CH2:1])[C@@:4]1(Cl)Br>>CO/[CH:3]=[CH:2]\CC/C([CH3:1])=[C:4](\Cl)Br
broken C2-H5, C3-C4; formed C1-H5
Ea = 76 ± 1 kcal/mol, energy change 19 ± 1 kcal/mol

CO[C@H]1[C@](Cl)(Br)C(=[CH2:1])[CH2:2][CH2:3][CH2:4]1>>CO[C@@H]([C@](Cl)(Br)C([CH3:1])=[CH2:2])[CH:4]=[CH2:3]
broken C2-C3, C4-H5; formed C1-H5
Ea = 77 ± 1 kcal/mol, energy change 23 ± 1 kcal/mol

C=C1CC[CH2:1][C@@H:2]([O:3]C)[C@]1(Cl)Br>>C=C1CC[C@@H:1]([O:3]C)[CH2:2][C@]1(Cl)Br
broken C1-H4, C2-O3; formed C1-O3, C2-H4
Ea = 106 ± 1 kcal/mol, energy change -2 ± 1 kcal/mol

CC[C@@H](OC)[CH2:1][C@@H:2](C)[NH2:3]>>CCC(OC)/[CH:1]=[CH:2]/C.[NH3:3]
broken C1-H4, C2-N3; formed N3-H4
Ea = 72 ± 1 kcal/mol, energy change 14 ± 1 kcal/mol

CC[C@@H](C[C@H:1]([CH3:2])[NH2:3])OC>>CCC(C[CH:1]=[NH:3])OC.[CH4:2]
broken C1-C2, N3-H4; formed C2-H4
Ea = 86 ± 2 kcal/mol, energy change 16 ± 1 kcal/mol

CC[C@H](OC)[CH2:1][C@H:2](C)[NH2:3]>>CCC(OC)[CH3:1].C[CH:2]=[NH:3]
broken C1-C2, N3-H4; formed C1-H4
Ea = 104 ± 1 kcal/mol, energy change 18 ± 1 kcal/mol